Computed reactions and barriers (gas phase, electronic energies; products apart)

C=CCCO/[C:1](O[BH2-:2]C)=[O+]/C → C=CCCO[CH:1](OC)O[BH:2]C ([1,3] hydrogen shift): broken B2–H3; formed C1–H3; energy change -24 ± 1 kcal/mol, activation energy 15 ± 1 kcal/mol

C=CCCO/[C:1](O[BH2-:3][CH3:2])=[O+]/C → C=CCCO[C:1](OC)(O[BH2:3])[CH3:2] ([1,3] shift of a group): broken C2–B3; formed C1–C2; energy change -15 ± 1 kcal/mol, activation energy 33 ± 1 kcal/mol

C=CCCO/C(O[BH2-:3]C)=[O+:1]/[CH3:2] → C=CCCOC(O[BH:3]C)=[O:1].[CH4:2] (loss of methane): broken O1–C2, B3–H4; formed C2–H4; energy change -42 ± 1 kcal/mol, activation energy 50 ± 1 kcal/mol

C=CC[CH2:1][O:2]/[C:3]([O:4][BH2-:6]C)=[O+:5]/C → C=CC[CH2:1][O:5]C.C[BH2:6].[O:2]=[C:3]=[O:4] (fragmentation): broken C1–O2, C3–O5, O4–B6; formed C1–O5; energy change 9 ± 1 kcal/mol, activation energy 64 ± 1 kcal/mol


B/C(C(C)C=[NH:2])=[C:1]1/CP1C → [BH2-]=C1[C@@H](C)C=[NH+:2][C@@:1]12CP2C (ring closure (ring of 5)): formed C1–N2; energy change 7 ± 1 kcal/mol, activation energy 25 ± 1 kcal/mol

B/C(=C1/[CH2:1][P:2]1C)[CH:3](C)C=N → BC(/C([CH3:1])=[P:2]/C)=[C:3](\C)C=N (rearrangement): broken C1–P2, C3–H4; formed C1–H4; energy change -8 ± 1 kcal/mol, activation energy 56 ± 2 kcal/mol

B/C(C(C)C=N)=[C:1]1/C[P:2]1[CH3:3] → B/C(C(C)C=N)=[CH:1]/C[P:2]=[CH2:3] (rearrangement): broken C1–P2, C3–H4; formed C1–H4; energy change -2 ± 1 kcal/mol, activation energy 66 ± 2 kcal/mol

B/C(=C1\P(C)[CH2:1]1)[CH:2](C=N)[CH3:3] → B/C(C1=P(C)=[CH:1]1)=[CH:2]/C=N.[CH4:3] (loss of methane): broken C1–H4, C2–C3; formed C3–H4; energy change 23 ± 1 kcal/mol, activation energy 88 ± 1 kcal/mol


CC/[CH:1]=C(\C)[CH:2](OC)[F:3] → CC[CH:1](/C(C)=[CH:2]/OC)[F:3] ([1,3] shift of a group): broken C2–F3; formed C1–F3; energy change 4 ± 1 kcal/mol, activation energy 51 ± 1 kcal/mol

CC/[CH:1]=C(\C)[CH:2](F)[O:3][CH3:4] → CC[CH2:1]/C(C)=[CH:2]/F.[O:3]=[CH2:4] (loss of formaldehyde): broken C2–O3, C4–H5; formed C1–H5; energy change 19 ± 1 kcal/mol, activation energy 56 ± 1 kcal/mol

CC/[CH:1]=C(\C)[CH:2](F)[O:3][CH3:4] → CC[CH2:1]/C(C)=[CH:2]\F.[O:3]=[CH2:4] (loss of formaldehyde): broken C2–O3, C4–H5; formed C1–H5; energy change 19 ± 1 kcal/mol, activation energy 56 ± 1 kcal/mol

CO[CH:2](/C(C)=C/[CH2:1]C)[F:3] → CO/[CH:2]=C(C)/C=[CH:1]\C.[FH:3] (loss of hydrogen fluoride): broken C1–H4, C2–F3; formed F3–H4; energy change 18 ± 1 kcal/mol, activation energy 63 ± 1 kcal/mol

COC(F)/C(=C/[CH2:2][CH3:1])[CH3:3] → COC(F)C(C=[CH2:2])=[CH2:3].[CH4:1] (loss of methane): broken C1–C2, C3–H4; formed C1–H4; energy change 21 ± 1 kcal/mol, activation energy 81 ± 2 kcal/mol

C/C(=C\[CH2:1]C)[CH:2](F)[O:3]C → CC(/C=[CH:1]\C)=[CH:2]\F.C[OH:3] (loss of methanol): broken C1–H4, C2–O3; formed O3–H4; energy change 25 ± 1 kcal/mol, activation energy 93 ± 1 kcal/mol


C/C=C\C(=[CH2:1])[O:2][CH:3](N)[SH:4] → C/C=C\C([CH3:1])=[O:2].N[CH:3]=[S:4] (fragmentation): broken O2–C3, S4–H5; formed C1–H5; energy change -10 ± 1 kcal/mol, activation energy 26 ± 1 kcal/mol

C/C=C\C(=[CH2:1])[O:2][CH:3](S)[NH2:4] → C/C=C\C([CH3:1])=[O:2].S[CH:3]=[NH:4] (fragmentation): broken O2–C3, N4–H5; formed C1–H5; energy change 1 ± 1 kcal/mol, activation energy 35 ± 1 kcal/mol

C=C(/C=C\C)[O:1][CH:2](N)[SH:3] → C=C(/C=C\C)[OH:1].N[CH:2]=[S:3] (fragmentation): broken O1–C2, S3–H4; formed O1–H4; energy change 1 ± 1 kcal/mol, activation energy 36 ± 1 kcal/mol

C=C(/C=C\C)O[CH:1]([NH2:2])[SH:3] → C=C(/C=C\C)O[CH:1]=[NH:2].[SH2:3] (loss of hydrogen sulfide): broken C1–S3, N2–H4; formed S3–H4; energy change 13 ± 1 kcal/mol, activation energy 36 ± 1 kcal/mol

NC(S)OC(/C=C\[CH3:2])=[CH2:1] → NC(S)O/C(=C/C=[CH2:2])[CH3:1] ([1,5] hydrogen shift): broken C2–H3; formed C1–H3; energy change -2 ± 1 kcal/mol, activation energy 41 ± 1 kcal/mol

C/[CH:2]=C\C(OC(N)S)=[CH2:1] → C[C@@H:2]1C=C(O[C@@H](N)S)[CH2:1]1 (ring closure (ring of 4)): formed C1–C2; energy change 6 ± 1 kcal/mol, activation energy 50 ± 1 kcal/mol


CC/[N:1]=C(\P(C)C)[SH:2] → CC[NH:1]C(P(C)C)=[S:2] ([1,3] hydrogen shift): broken S2–H3; formed N1–H3; energy change -15 ± 1 kcal/mol, activation energy 27 ± 1 kcal/mol


CC=C=[C:1]=C[O:2][C:3](C)(OC)[OH:4] → CC=C=[CH:1]C=[O:2].CO[C:3](C)=[O:4] (fragmentation): broken O2–C3, O4–H5; formed C1–H5; energy change -22 ± 1 kcal/mol, activation energy 29 ± 1 kcal/mol

CO[C:3](C)([O:2]C=C=C=[CH:1]C)[OH:4] → CO[C:3](C)=[O:4].C[CH2:1]C#CC=[O:2] (fragmentation): broken O2–C3, O4–H5; formed C1–H5; energy change -17 ± 1 kcal/mol, activation energy 34 ± 1 kcal/mol

CC=C=[C:1]=C[O:2][C:3](O)(OC)[CH3:4] → CC=C=[CH:1]C=[O:2].CO[C:3](O)=[CH2:4] (fragmentation): broken O2–C3, C4–H5; formed C1–H5; energy change 4 ± 1 kcal/mol, activation energy 43 ± 1 kcal/mol

CC=C=C=CO[C:1](C)([OH:2])[O:3]C → CC=C=C=CO[C:1](C)=[O:2].C[OH:3] (loss of methanol): broken C1–O3, O2–H4; formed O3–H4; energy change 3 ± 1 kcal/mol, activation energy 43 ± 1 kcal/mol

CC=C=C=CO[C:1](OC)([CH3:2])[OH:3] → CC=C=C=CO[C:1](OC)=[CH2:2].[OH2:3] (loss of water): broken C1–O3, C2–H4; formed O3–H4; energy change 25 ± 1 kcal/mol, activation energy 76 ± 1 kcal/mol

CC=C=C=CO[C:1](OC)([CH3:2])[OH:3] → CC=C=C=CO[C:1](OC)=[O:3].[CH4:2] (loss of methane): broken C1–C2, O3–H4; formed C2–H4; energy change -5 ± 1 kcal/mol, activation energy 85 ± 1 kcal/mol